[R]CNC(=O)CS (loss of methanethiol): computed barriers against R (gas phase, electronic energies; closed-shell steps only; lowest routes found; machine-learned potential, ±0.6 kcal/mol)

R = ethyl: CCCNC(=O)CS → CCCN=C=O.CS

barrier, kcal/mol
C[Si](C)(C)CNC(=O)CS → CS.C[Si](C)(C)CN=C=O: 85.6
CNC(=O)CS → CN=C=O.CS: 86.4
CCCNC(=O)CS → CCCN=C=O.CS: 86.4
CP(C)CNC(=O)CS → CP(C)CN=C=O.CS: 87.6
C#CCCNC(=O)CS → C#CCCN=C=O.CS: 87.8
O=C(CS)NCC(F)F → CS.O=C=NCC(F)F: 88.0